Calculated relative energies of isomers, kJ/mol (electronic energies, gas phase; best shapes found; machine-learned potential, ±3 kJ/mol)

C=C/C=C(/C(=O)F)C(C)F < C/C(F)=C(\C(=O)F)C1CC1 < CC(F)=C=CCCC(=O)F < C=C(F)/C(=C(\O)F)C1CC1 < CC1=C(C(=O)F)C1CCF
0, 30, 62, 117, 130

---

CSO/C(C)=N/O < CSO/C(C)=[NH+]\[O-] < CSOC(C)N=O < CC1OSC[NH+]1[O-]
0, 61, 79, 96

---

NCC1COC(C=O)=N1 < C/C(CN)=N\C(=O)C=O < NCC1=N/C(=C/O)OC1 < O=C[C@]12NC[C@H](CO1)N2
0, 1, 31, 33

---

BC(CNC)NN < [BH3-]C(/C=[NH+]/C)NN < [BH2-]=C(CNC)N[NH3+]
0, 3, 63

---

O=C=NC/C=C\F < O=C=NC/C=C/F < N=C1CC=C(F)O1 < C=CC(F)OC#N < N#CO[C@H]1C[C@@H]1F
0, 1, 8, 90, 153

---

O=C1N[C@@H](F)C(=O)[Si@@]12CO2 < O=C=N[C@@H](F)C(=O)[Si@@H]1CO1 < OC1=NC(F)=C(O)[Si]12CO2 < O=C1[C@H](F)N=C(O)[Si@]12CO2 < O=C1C(F)=NC(O)=[Si]1CO
0, 23, 38, 40, 159